Calculated reactions, lowest barriers found (electronic energies, gas phase; products apart; closed-shell steps only)

product, reaction energy, barrier (kcal/mol)

Start: CC(C)CN(C)CN
C=N.CNCC(C)C	20.7 ± 0.6	53.8 ± 0.6
C/N=C\N.CC(C)C	3.0 ± 0.6	86.9 ± 2.1
C=NC.CC(C)CN	17.5 ± 0.6	92.0 ± 0.6


Start: C[C@H]1/C(=C\F)S[C@@](C)(S)N1C
CC(=S)N(C)C(C)/C(S)=C\F	0.1 ± 0.9	31.4 ± 0.8
CC1[C-](CF)[S+]2SC2(C)N1C	18.9 ± 0.8	44.5 ± 0.8
C=C(S)N(C)C(C)C(=S)CF	14.1 ± 0.8	59.6 ± 0.8
C=C/C(=C\F)SC(C)(S)NC	14.1 ± 0.8	75.7 ± 0.8


Start: NC1(O)COC(O)(O)O1
NC(=O)COC(O)(O)O	-8.4 ± 0.6	28.6 ± 0.6
NC(=O)COC(=O)O.O	-13.1 ± 0.6	29.2 ± 0.7
NC(O)(O)COC(=O)O	-10.4 ± 0.6	35.5 ± 0.6
N=C(O)COC(O)(O)O	3.3 ± 0.6	41.5 ± 0.6


Start: CC/C=C(\F)C(CC)CCl
C=C.CCC/C(F)=C/CCl	27.2 ± 0.7	60.8 ± 0.7
C=C(CC)/C(F)=C/CC.Cl	15.1 ± 0.7	61.0 ± 0.7
CCC=C=C(CC)CCl.F	25.0 ± 0.7	73.2 ± 0.7
CC[C@H]1[C@H](F)[C@]1(CC)CCl	10.4 ± 0.7	79.3 ± 0.7
CCC[C@]1(F)[C@@H](C)[C@@H]1CCl	8.1 ± 0.7	83.6 ± 2.1
CCC[C@]1(F)[C@@H](Cl)[C@@H]1CC	12.2 ± 0.7	84.3 ± 2.1
CC/C(F)=C/C(CC)CCl	-0.7 ± 0.7	101.7 ± 0.7


Start: CCC(C)([SiH3])CS
CC/C(C)=C/[SiH3].S	15.2 ± 0.5	67.4 ± 0.5
CCC(C)CS[SiH3]	-17.1 ± 0.5	68.4 ± 0.5
C=S.CCC(C)[SiH3]	27.1 ± 0.5	78.6 ± 0.5
C=C([SiH3])CC.CS	22.2 ± 0.5	81.8 ± 2.1
CCC([SiH3])(S)CC	-1.0 ± 0.5	84.3 ± 0.5
C=C([SiH3])CS.CC	20.7 ± 0.5	88.0 ± 2.1


Start: CC/N=N/C(C)(Cl)CC
C/C=C(C)/N=N/CC.Cl	15.5 ± 0.6	49.5 ± 0.6
C=C(CC)/N=N/CC.Cl	18.1 ± 0.6	50.3 ± 0.6
C/C=N/NC(C)(Cl)CC	-2.0 ± 0.6	66.7 ± 0.6
CC/N=N/C(CC)CCl	4.2 ± 0.6	72.5 ± 0.7